Easiest reactions found, calculated (electronic energies, gas phase; products apart; ±0.7 kcal/mol)

Reactant: C=C(Br)[C@](Cl)(OC)[C@H](C)Br
Product: CO/C(=C(\Br)CCl)C(C)Br
Barrier: 43 kcal/mol
Reaction energy: 0 kcal/mol

Reactant: C=C(Br)[C@](Cl)(OC)[C@H](C)Br
Product: C/C(Br)=C(\Cl)C(C)Br.C=O
Barrier: 51 kcal/mol
Reaction energy: 8 kcal/mol

Reactant: C=C(Br)[C@](Cl)(OC)[C@H](C)Br
Product: C=C(Cl)[C@@](Br)(OC)[C@H](C)Br
Barrier: 55 kcal/mol
Reaction energy: -2 kcal/mol

Reactant: C=C(Br)[C@](Cl)(OC)[C@H](C)Br
Product: C=CBr.CO/C(Cl)=C(/C)Br
Barrier: 63 kcal/mol
Reaction energy: 26 kcal/mol

Reactant: C=C(Br)[C@](Cl)(OC)[C@H](C)Br
Product: C=C(Br)/C(Cl)=C(\C)Br.CO
Barrier: 76 kcal/mol
Reaction energy: 19 kcal/mol

Reactant: C=C(Br)[C@](Cl)(OC)[C@H](C)Br
Product: C=C(Br)C(Cl)(CCBr)OC
Barrier: 76 kcal/mol
Reaction energy: -2 kcal/mol

Reactant: CC(C)(C)C(C)(O)N[SiH2]F
Product: CC(=O)C(C)(C)C.N[SiH2]F
Barrier: 48 kcal/mol
Reaction energy: 6 kcal/mol

Reactant: CC(C)(C)C(C)(O)N[SiH2]F
Product: C/C(=N\[SiH2]F)C(C)(C)C.O
Barrier: 53 kcal/mol
Reaction energy: 15 kcal/mol

Reactant: CC(C)(C)C(C)(O)N[SiH2]F
Product: C=C(O)C(C)(C)C.N[SiH2]F
Barrier: 69 kcal/mol
Reaction energy: 17 kcal/mol

Reactant: CC(C)(C)C(C)(O)N[SiH2]F
Product: C.CC(C)(C)C(=O)N[SiH2]F
Barrier: 76 kcal/mol
Reaction energy: -5 kcal/mol

Reactant: CC(C)(C)C(C)(O)N[SiH2]F
Product: CC(=O)N[SiH2]F.CC(C)C
Barrier: 78 kcal/mol
Reaction energy: -2 kcal/mol

Reactant: C=C(SCC)C(C)NC
Product: C=C.CNC(C)C(C)=S
Barrier: 48 kcal/mol
Reaction energy: 21 kcal/mol

Reactant: C=C(SCC)C(C)NC
Product: C/C=C(\C)SCC.C=N
Barrier: 57 kcal/mol
Reaction energy: 16 kcal/mol

Reactant: C=C(SCC)C(C)NC
Product: C[CH-]/[S+]=C(\C)C(C)NC
Barrier: 58 kcal/mol
Reaction energy: 31 kcal/mol

Reactant: C=C(SCC)C(C)NC
Product: C=CC(=C)SCC.CN
Barrier: 73 kcal/mol
Reaction energy: 18 kcal/mol

Reactant: C=C(SCC)C(C)NC
Product: C=N[C@H](C)[C@@H](C)SCC
Barrier: 77 kcal/mol
Reaction energy: -4 kcal/mol

Reactant: C=C(SCC)C(C)NC
Product: CN[C@H](C)[C@@]1(C)CCS1
Barrier: 97 kcal/mol
Reaction energy: -5 kcal/mol

Reactant: C=C(SCC)C(C)NC
Product: C.C=C(/C=N/C)SCC
Barrier: 104 kcal/mol
Reaction energy: 11 kcal/mol